Retro-[4+2] cycloaddition: 6 computed examples (electronic energies, gas phase; products apart; closed-shell steps only; machine-learned potential, ±3 kJ/mol)

(reaction energy, barrier; kJ/mol)
ClC1=C2OCSC1S2>>C=S.O=C1SC=C1Cl  -126  26
C/N=C(\C)C1OC=NCO1>>C/N=C(\C)C=O.C=NC=O  82  143
C=NC1=CNC(C)(C)OC1=O>>C=NC(=C=O)C=N.CC(C)=O  185  188
CP1CC(CN)=NCN1>>C=NC(=C)CN.CP=N  209  204
CC1=CN(CN)CC(C)(F)C1>>C=C(C)/C=N/CN.C=C(C)F  160  288
C=C1[C@@H](C)C=NC[C@H]1C>>C=C=CC.C=N/C=C/C  234  337